Calculated reactions and barriers (gas phase, no zero-point energy; products apart; closed-shell steps only; from a machine-learned potential, ±2 kJ/mol)

N[Si@@H]1OCC[O:3][C@H:2]1[CH3:1]>>N[SiH](OCC[OH:3])[CH:2]=[CH2:1]
broken C1-H4, C2-O3; formed O3-H4
activation energy 275 kJ/mol   ΔE +31 kJ/mol

C[C@@H]1OC[CH2:1][O:2][Si@H:3]1N>>CC(OC[CH:1]=[O:2])[SiH2:3]N
broken C1-H4, O2-Si3; formed Si3-H4
activation energy 313 kJ/mol   ΔE +193 kJ/mol

C[C@H]1[Si@H](N)O[CH2:3][CH2:2][O:1]1>>C[C@@H]([Si@H](N)O[CH:3]=[CH2:2])[OH:1]
broken O1-C2, C3-H4; formed O1-H4
activation energy 325 kJ/mol   ΔE +33 kJ/mol

C[C@@H]1O[CH2:1][CH2:2][O:3][Si@H]1N>>C[C@H](O[CH:1]=[CH2:2])[Si@H](N)[OH:3]
broken C1-H4, C2-O3; formed O3-H4
activation energy 332 kJ/mol   ΔE +17 kJ/mol

C[C@@H]1OC[CH2:1][O:2][Si@H:3]1N>>CC(OC[CH3:1])[Si:3](N)=[O:2]
broken C1-O2, Si3-H4; formed C1-H4
activation energy 348 kJ/mol   ΔE +34 kJ/mol

N[C:1](C(F)(Cl)CC[SiH3:3])=[O:2]>>N[C@@H:1]1[C@](F)(Cl)CC[SiH2:3][O:2]1
broken Si3-H4; formed C1-H4, O2-Si3
activation energy 181 kJ/mol   ΔE -100 kJ/mol

FC(Cl)(CC[SiH3])C([NH2:1])=[O:2]>>FC(Cl)(CC[SiH3])C(=[NH:1])[OH:2]
broken N1-H3; formed O2-H3
activation energy 205 kJ/mol   ΔE +54 kJ/mol

F[C:3](CC[SiH3])(C([NH2:1])=[O:2])[Cl:4]>>F[C:3]1(CC[SiH3])C(=[NH:1])[O:2]1.[ClH:4]
broken N1-H5, C3-Cl4; formed O2-C3, Cl4-H5
activation energy 235 kJ/mol   ΔE +217 kJ/mol

NC(=O)[C:1](Cl)(CC[SiH3:3])[F:2]>>NC(=O)[CH:1](Cl)CC[SiH2:3][F:2]
broken C1-F2, Si3-H4; formed C1-H4, F2-Si3
activation energy 304 kJ/mol   ΔE -215 kJ/mol